Retro-[2+2] cycloaddition: 12 computed examples (electronic energies, gas phase; products apart; closed-shell steps only; machine-learned potential)

barrier, reaction energy in kJ/mol
- C[C@H]1C[C@@H](C)[C@]1(N)C=N → C/C=C(\N)C=N.C=CC: 305 ± 9, +74 ± 3
- C=C(SC)C1(CSC)NCO1 → C=C(SC)C(=O)CSC.C=N: 170 ± 3, -5 ± 3
- CC(=O)[C@]1([SiH](N)N)CO[C@@H]1N → C=O.CC(=O)/C(=C\N)[SiH](N)N: 172 ± 3, +8 ± 3
- CC1(C(=O)Cl)CC=N1 → C#N.C=C(C)C(=O)Cl: 176 ± 9, -7 ± 2
- C=C(SC)C1(CSC)NCO1 → C=C(SC)C(=N)CSC.C=O: 169 ± 3, +9 ± 3
- CC1CN(CF)O1 → C=NCF.CC=O: 164 ± 9, -110 ± 2
- NNCC1COC1 → C=CCNN.C=O: 287 ± 2, +36 ± 2
- CC[C@H]1[C@H](C)[C@@H](C)N1C → C/C=C/CC.C/C=N/C: 273 ± 9, +62 ± 3
- CC1(SN)CCC1 → C=C.C=C(C)SN: 264 ± 9, +94 ± 2
- NC[C@H]1OC[C@H]1N → C=CN.NCC=O: 270 ± 2, +6 ± 2
- CN(C)[C@H]1C(=O)C[C@H]1P → C=CP.CN(C)C=C=O: 190 ± 3, +141 ± 3
- CN1CCC1(C)/N=C/F → C/N=C(C)\N=C\F.C=C: 310 ± 9, +59 ± 3